Easiest reactions found, calculated (electronic energies, gas phase; relative to the pair in contact; products in contact; ±4 kJ/mol)

product, barrier, reaction energy (kJ/mol)

C=[N+]([O-])[O-].COCOC(=O)OC
COCOC([O-])(C[N+](=O)[O-])OC	61	5
CC[N+](=O)[O-].COCOC(=O)[O-]	88	-153
C=[N+]([O-])OC.COCOC(=O)[O-]	254	-23